Loss of carbon monoxide: 5 computed examples (electronic energies, gas phase; closed-shell steps only; ±0.6 kcal/mol)

(barrier; kcal/mol)
C=C1OC(C)=C=NC1C=O → C=C1C=NC=C(C)O1.[C-]#[O+]: 38
O=C=C1C=CCCO1 → C1=CCOC=C1.[C-]#[O+]: 64
C[C@@H](CO)[C@H](F)C=C=O → C[C@H]1COC[C@H]1F.[C-]#[O+]: 64
[NH2+]=COCC=O → COC=[NH2+].[C-]#[O+]: 77
CCN(C=O)C(C)F → CCNC(C)F.[C-]#[O+]: 83